Computed reactant, transition state and product (gas phase, no zero-point energy; ±2 kJ/mol)

CC1=CN1N → CC1(N)C=N1 ([1,3] shift of a group)

Start (Å)
C -1.15 -0.78 -1.02
C 0.10 -0.47 -0.31
C 1.18 -0.66 0.35
N 0.84 0.76 0.03
N 0.15 1.40 1.16
H -1.09 -0.40 -2.04
H -1.97 -0.28 -0.52
H -1.33 -1.85 -1.04
H 1.96 -1.20 0.86
H 0.57 2.32 1.23
H 0.39 0.90 2.01

Saddle point (Å), 143 kJ/mol above the start
C -1.05 -0.51 -1.00
C 0.23 -0.28 -0.31
C 1.47 -0.60 0.05
N 1.17 0.74 -0.21
N -0.14 0.93 1.33
H -0.83 -0.79 -2.03
H -1.63 0.41 -0.99
H -1.61 -1.31 -0.53
H 2.16 -1.16 0.64
H -0.64 1.73 1.72
H 0.53 0.60 2.02

Product (Å), -207 kJ/mol from the start
C -0.93 -0.26 -0.87
C 0.14 0.00 0.16
C 1.48 -0.50 0.04
N 1.42 0.71 -0.33
N -0.38 0.34 1.44
H -0.48 -0.44 -1.84
H -1.60 0.60 -0.94
H -1.52 -1.13 -0.58
H 2.23 -1.27 0.18
H -1.05 1.09 1.37
H 0.35 0.63 2.07

Changing bonds at start, saddle and product (Å; atoms numbered as listed): N4–N5 1.47, 2.03, 2.55; C2–N5 2.38, 2.07, 1.43


C[C@@]1(N)C[C@](C)(N)O1 → C=C(C)N.CC(N)=O (retro-[2+2] cycloaddition)

Start (Å)
C -1.16 0.19 -1.73
C -0.49 0.75 -0.50
N -0.70 2.17 -0.45
C -0.67 -0.09 0.79
C 0.82 -0.43 0.66
C 1.15 -1.84 0.24
N 1.61 -0.06 1.78
O 0.93 0.48 -0.49
H -0.99 -0.88 -1.81
H -0.75 0.69 -2.61
H -2.24 0.37 -1.69
H -1.68 2.40 -0.53
H -0.34 2.57 0.41
H -1.36 -0.93 0.73
H -0.89 0.51 1.67
H 0.99 -2.53 1.06
H 0.54 -2.15 -0.61
H 2.20 -1.89 -0.07
H 1.48 0.92 2.00
H 2.60 -0.20 1.58

Saddle point (Å), 159 kJ/mol above the start
C -1.02 0.16 -1.75
C -0.24 0.86 -0.63
N -0.75 2.21 -0.53
C -0.64 -0.03 0.81
C 0.66 -0.64 0.96
C 1.02 -1.91 0.29
N 1.54 -0.11 1.77
O 1.07 0.83 -0.73
H -0.75 -0.90 -1.80
H -0.74 0.63 -2.68
H -2.10 0.24 -1.60
H -1.72 2.28 -0.24
H -0.15 2.76 0.07
H -1.44 -0.74 0.65
H -0.87 0.67 1.61
H 0.69 -2.74 0.92
H 0.53 -1.99 -0.67
H 2.10 -1.99 0.14
H 1.35 0.80 2.16
H 2.51 -0.36 1.67

Product (Å), -46 kJ/mol from the start
C -0.25 0.40 -2.13
C 0.67 1.14 -1.19
N 0.18 2.32 -0.72
C -1.37 -0.55 1.47
C -0.07 -0.84 1.33
C 0.42 -2.02 0.56
N 0.95 -0.12 1.96
O 1.79 0.75 -0.92
H 0.04 -0.64 -2.14
H -0.13 0.81 -3.13
H -1.29 0.50 -1.84
H -0.80 2.53 -0.78
H 0.73 2.81 -0.03
H -2.13 -1.19 1.05
H -1.70 0.31 2.05
H 0.91 -2.73 1.23
H -0.40 -2.52 0.05
H 1.16 -1.70 -0.18
H 0.63 0.74 2.38
H 1.74 0.04 1.36

Bond lengths, start to saddle to product (Å; atoms in order): C2–C4 1.54, 1.75, 3.76; C5–O8 1.47, 2.27, 3.32


C#CCC(C)([SiH3])/C=C/C → C=C=CC(C)/C=C(/C)[SiH3] ([3,3] sigmatropic shift)

Start (Å)
C 0.11 2.89 -1.41
C -0.33 1.77 -1.35
C -0.85 0.41 -1.28
C 0.12 -0.58 -0.59
C 1.45 -0.62 -1.35
Si -0.67 -2.30 -0.65
C 0.36 -0.27 0.86
C -0.32 0.58 1.63
C -0.01 0.82 3.07
H 0.49 3.88 -1.47
H -1.05 0.06 -2.30
H -1.81 0.41 -0.76
H 1.93 0.36 -1.32
H 1.31 -0.91 -2.39
H 2.13 -1.34 -0.89
H 0.18 -3.26 0.09
H -2.01 -2.26 -0.04
H -0.79 -2.75 -2.06
H 1.18 -0.83 1.31
H -1.13 1.17 1.21
H 0.23 1.86 3.26
H 0.83 0.21 3.40
H -0.87 0.57 3.70

Saddle point (Å), 152 kJ/mol above the start
C -0.11 2.17 0.01
C -0.35 1.76 -1.18
C -0.50 0.40 -1.65
C 0.20 -0.69 -0.65
C 1.43 -1.30 -1.34
Si -1.11 -2.02 -0.38
C 0.56 -0.12 0.65
C -0.25 0.88 1.23
C 0.16 1.45 2.57
H 0.14 3.10 0.48
H -0.00 0.23 -2.61
H -1.56 0.18 -1.81
H 2.14 -0.52 -1.59
H 1.15 -1.81 -2.26
H 1.92 -2.03 -0.69
H -0.53 -3.17 0.35
H -2.25 -1.46 0.38
H -1.60 -2.50 -1.69
H 1.59 -0.20 0.98
H -1.32 0.72 1.15
H -0.32 2.41 2.75
H 1.24 1.60 2.61
H -0.13 0.78 3.38

Product (Å), -7 kJ/mol from the start
C -0.64 1.88 0.06
C -0.58 1.69 -1.23
C -0.52 1.49 -2.52
C 0.39 -1.33 0.01
C 1.43 -2.25 -0.58
Si -1.37 -1.93 -0.09
C 0.76 -0.14 0.52
C -0.14 0.91 1.11
C 0.59 1.67 2.22
H -1.09 2.80 0.43
H 0.33 1.82 -3.10
H -1.33 0.99 -3.04
H 2.43 -1.84 -0.47
H 1.24 -2.41 -1.64
H 1.41 -3.23 -0.10
H -1.53 -3.16 0.71
H -2.35 -0.94 0.37
H -1.66 -2.28 -1.50
H 1.81 0.13 0.47
H -1.02 0.43 1.55
H -0.05 2.43 2.65
H 1.48 2.16 1.82
H 0.90 0.99 3.01

Changing bonds at start, saddle and product (Å; atoms numbered as listed): C3–C4 1.54, 1.65, 3.90; C1–C8 3.84, 1.78, 1.52